Loss of water: 5 computed examples (electronic energies, gas phase; closed-shell steps only; ±0.02 eV)

(barrier; eV)
C[C@@H](CN[SiH3])[C@H](O)S>>CC(C=S)CN[SiH3].O  1.80
C/N=C(\CCO)C(C)=O>>C=C/C(=N\C)C(C)=O.O  2.48
CC=C=C(C)C(=O)O>>CC#CC(C)=C=O.O  3.01
C/N=C(\C)C(C)(C)O>>C=C(C)/C(C)=N/C.O  3.04
CC(C)SCCCCO>>C=CCCSC(C)C.O  3.12